Loss of methanol, calculated (gas phase, electronic energies; closed-shell steps only; ±2 kJ/mol)

(barrier; kJ/mol)
COC1(O)NP1C | CO.CP1NC1=O | 190
C#CNC(C)(S)OC | C#CNC(C)=S.CO | 140
CO[C@](C)(Br)[C@H](C)CO | C=C(Br)C(C)CO.CO | 324
C=C1CNC(OC)C1 | C=C1CC=NC1.CO | 222
CNCC(F)(S)OC | CN/C=C(/F)S.CO | 322
CON(S)PC(C)(C)S | CC(C)(S)PN=S.CO | 165